Calculated reactions, lowest barriers found (electronic energies, gas phase; products apart; from a machine-learned potential)

C[C@]1(Cl)C=C[C@@H]1P

| product | barrier (kcal/mol) | reaction energy (kcal/mol) | kind |
|---|---|---|---|
| C/C(Cl)=C\C=C\P | 31.1 ± 0.5 | -10.8 ± 0.5 | ring opening |
| C=C1C=CC1P.Cl | 50.8 ± 0.5 | 19.6 ± 0.5 | loss of hydrogen chloride |
| CC1=CC=C1P.Cl | 58.8 ± 0.5 | 49.5 ± 0.5 | loss of hydrogen chloride |
| C[C@]1(Cl)C[C@@H]2P[C@@H]21 | 60.7 ± 2.1 | -5.6 ± 0.5 |  |
| C=CC(C)(Cl)C=P | 73.5 ± 2.1 | -5.2 ± 0.5 |  |